Lowest calculated barriers found (gas phase, electronic energies; reactants and products apart; closed-shell steps only; from a machine-learned potential)

reactant: C#CC(C)(C)PC
product: C=C=C(C)C.C=P
barrier: 43.4 ± 0.5 kcal/mol
reaction energy: 27.0 ± 0.5 kcal/mol

reactant: C#CC(C)(C)PC
product: C=C1P(C)C1(C)C
barrier: 60.6 ± 2.1 kcal/mol
reaction energy: -7.3 ± 0.5 kcal/mol

reactant: C#CC(C)(C)PC
product: C=C1CC1(C)PC
barrier: 102.5 ± 0.5 kcal/mol
reaction energy: 3.8 ± 0.5 kcal/mol

reactant: CCOCCB(NN)[SiH](C)S
product: C.CCOCCB1N[NH2+][SiH]1[S-]
barrier: 55.1 ± 0.8 kcal/mol
reaction energy: 17.0 ± 0.8 kcal/mol

reactant: CCOCCB(NN)[SiH](C)S
product: C=C.C[SiH](S)B(CCO)NN
barrier: 74.2 ± 0.8 kcal/mol
reaction energy: 19.1 ± 0.8 kcal/mol

reactant: C=C(NO)OCBr
product: N=C(CO)OCBr
barrier: 44.3 ± 2.1 kcal/mol
reaction energy: -46.6 ± 0.5 kcal/mol

reactant: C=C(NO)OCBr
product: C/C(=N/O)OCBr
barrier: 49.7 ± 0.5 kcal/mol
reaction energy: -17.1 ± 0.5 kcal/mol

reactant: C=C(NO)OCBr
product: OC1(OCBr)CN1
barrier: 53.0 ± 2.1 kcal/mol
reaction energy: -28.5 ± 0.5 kcal/mol

reactant: C=C(NO)OCBr
product: Br.O/N=C1\CCO1
barrier: 56.0 ± 0.5 kcal/mol
reaction energy: 4.0 ± 0.6 kcal/mol

reactant: C=C1N/C1=C(/N)CC
product: C=C=C([NH-])C(=[NH2+])CC
barrier: 34.6 ± 0.6 kcal/mol
reaction energy: 6.4 ± 2.1 kcal/mol

reactant: C=C1N/C1=C(/N)CC
product: C=C=[NH+]/[C-]=C(/N)CC
barrier: 54.1 ± 0.6 kcal/mol
reaction energy: 35.4 ± 0.6 kcal/mol

reactant: O=C1ONC(Cl)C1=O
product: N=CCl.O=C=O.[C-]#[O+]
barrier: 25.2 ± 0.6 kcal/mol
reaction energy: -49.5 ± 0.6 kcal/mol

reactant: O=C1ONC(Cl)C1=O
product: Cl.O=C1C=NOC1=O
barrier: 40.2 ± 0.7 kcal/mol
reaction energy: 5.6 ± 0.6 kcal/mol

reactant: O=C1ONC(Cl)C1=O
product: O=C/C([O-])=C(/Cl)[NH+]=O
barrier: 66.9 ± 0.6 kcal/mol
reaction energy: 18.2 ± 0.6 kcal/mol

reactant: O=C1ONC(Cl)C1=O
product: O=CC(=O)C(Cl)N=O
barrier: 68.0 ± 0.6 kcal/mol
reaction energy: 32.8 ± 0.6 kcal/mol

reactant: CC1=CCC(=O)SC1
product: C=CC(=C)C.O=C=S
barrier: 45.5 ± 0.6 kcal/mol
reaction energy: 10.1 ± 0.6 kcal/mol

reactant: CC1=CCC(=O)SC1
product: C/C(=C/C=C=O)CS
barrier: 65.2 ± 0.6 kcal/mol
reaction energy: 25.9 ± 0.6 kcal/mol

reactant: CC1=CCC(=O)SC1
product: CC1=CC=C(O)SC1
barrier: 66.2 ± 0.6 kcal/mol
reaction energy: 12.1 ± 0.6 kcal/mol

reactant: CC1=CCC(=O)SC1
product: C/C(C=S)=C/CC=O
barrier: 71.2 ± 0.6 kcal/mol
reaction energy: 25.6 ± 0.6 kcal/mol

reactant: CC1=CCC(=O)SC1
product: CC1=CC(C=O)SC1
barrier: 109.2 ± 0.6 kcal/mol
reaction energy: 10.7 ± 0.6 kcal/mol

reactant: C=CC#CC(=C)OC(=C)C
product: C=C=C=C(C=C)CC(C)=O
barrier: 30.9 ± 0.5 kcal/mol
reaction energy: -11.8 ± 0.4 kcal/mol

reactant: C=CC#CC(=C)OC(=C)C
product: C=C(C)OC1=CC1=C=CC
barrier: 88.4 ± 0.4 kcal/mol
reaction energy: 39.8 ± 0.4 kcal/mol

reactant: C#CC1=CN1.OCC(S)CO
product: C#CC1(C(S)(CO)CO)CN1
barrier: 31.6 ± 2.1 kcal/mol
reaction energy: -65.6 ± 0.8 kcal/mol